CC(C)(C)CN with 8 partners: lowest computed barriers found (electronic energies, gas phase; relative to separate molecules; products apart, ions in contact; closed-shell steps only)

| partner | products | barrier (kcal/mol) | reaction energy (kcal/mol) |
|---|---|---|---|
| methylborane | CBC(N)C(C)(C)C.[H][H] | 23.6 ± 0.6 | +5.0 ± 0.6 |
| formic acid | CC(C)(C)CNC(O)O | 33.3 ± 0.6 | -1.8 ± 0.6 |
| vinyl alcohol | CC(O)NCC(C)(C)C | 47.6 ± 0.6 | -23.0 ± 0.6 |
| hydroxylamine | CC(C)(C)C=N.[H][H].[NH3+][O-] | 70.1 ± 0.6 | +53.8 ± 0.6 |
| methanethiol | CSCC(C)(C)C.N | 73.5 ± 2.1 | -8.5 ± 0.6 |
| hydrogen bromide | CC(C)(C)C=[NH2+].[Br-].[H][H] | 36.5 ± 0.6 | +18.0 ± 0.5 |
| hydroxyborane | BO.CC(C)C.[CH]N | 80.2 ± 0.6 | +58.7 ± 0.6 |
| cyclopentadiene | CC(C)(CN)CC1C=CCC1 | 60.4 ± 0.8 | -15.8 ± 0.8 |